Easiest reactions found, calculated (gas phase, no zero-point energy; reactants and products apart; closed-shell steps only)

product, barrier, reaction energy (kcal/mol)

**C/C(O)=[O+]/CC(N)=O**
CC1(O)OCC(=[NH2+])O1	0 ± 1	-3 ± 1  (ring closure (ring of 5))

* * *

**C#CC[C@@]1(/N=N\OC)N[C@@H]1C**
C#CC/C(=N/NOC)NC=C	46 ± 1	-3 ± 1
C=C=CN(/N=C1/NC1C)OC	53 ± 1	27 ± 1  ([3,3] sigmatropic shift)
CO/C=C1/C[C@@]2(N=N1)N[C@@H]2C	57 ± 1	-49 ± 1

* * *

**CC(C)(Br)Br.OC=S**
CC(Br)(Br)CC(O)S	70 ± 1	-6 ± 1  (addition)

* * *

**C=C(N)NSCC**
CC(=N)N.CC=S	36 ± 1	2 ± 1
C=C([NH3+])[N-]SCC	49 ± 1	40 ± 1  ([1,3] hydrogen shift)
CCS/N=C(/C)N	49 ± 1	-14 ± 1  ([1,3] hydrogen shift)
CCSNC(C)=N	55 ± 1	-10 ± 1  ([1,3] hydrogen shift)
C=C([NH-])[NH2+]SCC	57 ± 1	46 ± 1  ([1,3] hydrogen shift)
CCC/C(N)=[NH+]\[S-]	59 ± 1	-4 ± 1  ([1,4] shift of a group)

* * *

**OC(F)(Cl)/N=C1/CO1**
Cl.O=C(F)/N=C1/CO1	35 ± 1	-2 ± 1  (loss of hydrogen chloride)
C=O.[C-]#[N+]C(O)(F)Cl	40 ± 1	15 ± 1  (retro-[2+1] cycloaddition)
F.O=C(Cl)/N=C1/CO1	40 ± 1	1 ± 1  (loss of hydrogen fluoride)
N=C1CO1.O=C(F)Cl	42 ± 1	5 ± 1

* * *

**CN1B[C@@H]2C[C@@H]2C1=O**
C=C1CBN(C)C1=O	62 ± 2	-7 ± 1
C=C1BN(C)C(=O)C1	63 ± 2	-7 ± 1
CC1=CC(=O)N(C)B1	63 ± 2	-5 ± 1
CC1=CBN(C)C1=O	64 ± 2	-7 ± 1
CN1BC2CC2=C1O	81 ± 1	54 ± 1  ([1,3] hydrogen shift)
C/N=B/[C@@H]1C[C@@H]1C=O	92 ± 1	33 ± 1
CNBC1CC1=C=O	115 ± 1	41 ± 1
CC1C=BN(C)C1=O	127 ± 2	57 ± 1